Computed reactions, easiest found (gas phase, no zero-point energy; relative to separate molecules)

CCON=C=O.N=C=C=CN=N

| product | barrier (kcal/mol) | reaction energy (kcal/mol) | kind |
|---|---|---|---|
| CCON1C(=N)/C(=C/N=N)C1=O | 14.8 ± 0.8 | -48.7 ± 0.8 | [2+2] cycloaddition |
| CCO/N=C([O-])/[NH+]=N/C=C=C=N | 15.2 ± 0.9 | -5.0 ± 2.2 | addition |
| CCONC(=O)/C(C#N)=C\N=N | 20.2 ± 0.8 | -63.6 ± 0.8 | addition |